Computed reactions, easiest found (electronic energies, gas phase; products apart; closed-shell steps only; from a machine-learned potential)

**C[C@H]1N[C@@]12N=C[C@@H]2Cl**
- CC1N/C1=N\C=C\Cl: ΔE -0.5 ± 0.6 kcal/mol; barrier 38.7 ± 0.6 kcal/mol
- CC1N/C1=N/C=C\Cl: ΔE +0.1 ± 0.6 kcal/mol; barrier 43.7 ± 0.6 kcal/mol
- C=CNC1=NCC1Cl: ΔE -19.4 ± 0.6 kcal/mol; barrier 60.2 ± 0.7 kcal/mol
- C=C[C@@]1(N)N=C[C@@H]1Cl: ΔE -13.2 ± 0.6 kcal/mol; barrier 64.8 ± 0.6 kcal/mol
- C[C@H]1N=C1[C@@H](Cl)C=N: ΔE -1.2 ± 0.6 kcal/mol; barrier 69.7 ± 0.6 kcal/mol
- C#N.CC1N/C1=C\Cl: ΔE +9.9 ± 0.6 kcal/mol; barrier 71.7 ± 0.6 kcal/mol
**C[C@]1(O)CC[C@]12BNCC2**
- CC(=O)CCC1BNCC1: ΔE -14.8 ± 0.7 kcal/mol; barrier 69.4 ± 0.7 kcal/mol
- CCC1(C(C)=O)BNCC1: ΔE -18.2 ± 0.7 kcal/mol; barrier 72.3 ± 0.7 kcal/mol
- C.O=C1CCC12BNCC2: ΔE +4.3 ± 0.7 kcal/mol; barrier 85.1 ± 0.7 kcal/mol
**COC(S)(COc1ccccc1)OC**
- CO.COC(=S)COc1ccccc1: ΔE +4.8 ± 1.0 kcal/mol; barrier 35.4 ± 1.0 kcal/mol
- COC1(OC)CO[C@H]2C=CC=C[C@@H]2S1: ΔE +16.6 ± 1.0 kcal/mol; barrier 79.7 ± 2.2 kcal/mol
**CC(=S)C(=O)[SH+][SiH](Cl)[BH-]=C=S**
- B=C(S)[SiH](Cl)SC(=O)C(C)=S: ΔE -30.3 ± 0.8 kcal/mol; barrier 2.5 ± 0.8 kcal/mol
**COC(Br)(CO)OC**
- Br.COC(=CO)OC: ΔE +27.3 ± 0.6 kcal/mol; barrier 27.3 ± 0.6 kcal/mol
- COC(O)(CBr)OC: ΔE -6.3 ± 0.6 kcal/mol; barrier 43.7 ± 0.6 kcal/mol
- COC(OC)C(O)Br: ΔE +3.3 ± 0.6 kcal/mol; barrier 59.0 ± 0.6 kcal/mol
- CBr.COC(=O)CO: ΔE -10.0 ± 0.6 kcal/mol; barrier 62.1 ± 0.6 kcal/mol
- CO.CO/C(Br)=C/O: ΔE +26.5 ± 0.6 kcal/mol; barrier 79.2 ± 0.6 kcal/mol
**CC1NC=CN1S**
- C[CH-]/[NH+]=C\C=N\S: ΔE +22.1 ± 0.5 kcal/mol; barrier 33.0 ± 0.5 kcal/mol
- CC1NCC=[N+]1[S-]: ΔE -4.3 ± 0.5 kcal/mol; barrier 54.2 ± 0.5 kcal/mol
- CC(S)/N=C\C=N: ΔE -1.6 ± 0.5 kcal/mol; barrier 59.1 ± 2.1 kcal/mol
- C/C=N\C/C=N/S: ΔE +7.0 ± 0.5 kcal/mol; barrier 70.3 ± 0.5 kcal/mol